Calculated reactions, lowest barriers found (gas phase, electronic energies; machine-learned potential, ±0.03 eV)

# N=C=C1NC/C(=C\N)O1

| product | barrier (eV) | reaction energy (eV) |
|---|---|---|
| C=C1OC(=N)C(=N)C1N | 2.01 | -1.57 |